Computed reactions, easiest found (electronic energies, gas phase; relative to the pair in contact; products in contact; closed-shell steps only; from a machine-learned potential, ±3 kJ/mol)

{"reactant": "C=[N+]([O-])[O-].N#CCBr", "reactions_kj_mol": [{"product": "C=C=NC[N+](=O)[O-].[Br-]", "barrier": 123, "reaction_energy": -21}]}
{"reactant": "C=CCCS(=O)(=[OH+])Cl.O", "reactions_kj_mol": [{"product": "C=CCCS(=O)(O)=[OH+].Cl", "barrier": 307, "reaction_energy": 15}]}
{"reactant": "CO.CS(=O)([O-])=CCl", "reactions_kj_mol": [{"product": "CS([O-])(O)(=CCl)CO", "barrier": 376, "reaction_energy": 291, "type": "addition"}]}